Calculated relative energies of isomers, kcal/mol (gas phase, electronic energies; best shapes found)

isomer,energy
BSCCCCC(=O)O,0.0
BSC(CCC)C(=O)O,1.6 ± 0.6
BSC1CCCC1(O)O,7.6 ± 0.6

---

isomer,energy
C#C/N=C(/C(C)=N)C(C)O,0.0
C=C=NC1=C(C)ONC1C,17.4 ± 0.7
C#C/N=C1/[C@@H](C)NO[C@H]1C,31.4 ± 0.7
C=C=N[C@@]12C[C@@H]1ON[C@@H]2C,34.3 ± 0.7
C#C/N=C/C(C)NOC=C,53.8 ± 0.7
C#C[N-]/C(=C/C)C(C)[NH+]=O,70.4 ± 2.1